Addition, calculated reaction energy (electronic energies, gas phase; relative to separate molecules; closed-shell steps only; ±4 kJ/mol)

(reaction energy; kJ/mol)
C1=CSCCC1.Cl/C(Br)=C1/CP1 | Cl[C@@](Br)(C1=PC1)[C@H]1CCCCS1 | -93
NPC1CC1.O=C(O)c1conn1 | NP(OC(O)c1conn1)C1CC1 | -66
C=C(C)C(O)S.O=C(O)OCO | CC(C)(OC(=O)OCO)C(O)S | -57
C=CC(C)N1OS1.NC1=NN1 | CC(CCN1N=C1N)N1OS1 | -90
CC/C(F)=N/C.O=C1CC2SN12 | CC[C@@](F)(NC)OC1=C[C@@H]2SN12 | +60
CNNP(C)N.S=CC1C=CC1 | CN(NP(C)N)[C@H]1C[C@@H](C=S)C1 | -116
C#CCNF.CC1C(N)=C1N | C[C@@H]1C(=N)[C@@]1(N)/C=C/CNF | -212
COC1(C)BN1.Cc1cc(Cl)n(F)n1 | CO[C@@]1(C)NB1N1C(C)=C[C@@H](Cl)N1F | -159
C/C=C(/O)PC.C=C1CC1(C)S | CPC(=O)[C@@H](C)[C@]1(C)C[C@]1(C)S | -198
C=C(Cl)C(C)Cl.CC(=N)C(P)S | C=C(NC[C@@H](Cl)[C@@H](C)Cl)[C@H](P)S | -78